Loss of ammonia: 6 computed examples (electronic energies, gas phase; products apart; closed-shell steps only; ±0.7 kcal/mol)

barrier, reaction energy in kcal/mol
- CC(/C=N/CN)/N=C(\F)Cl → C=N/C=C(C)\N=C(/F)Cl.N: 69, 14
- NN1NCCC2=C1CCO2 → C1=C2OCCC2=NNC1.N: 58, -17
- C=C(C)[C@@](C)(O)[C@@H](N)CC → C=C(C)C(C)(O)/C=C/C.N: 73, 16
- NO[C@@H]1C(=O)C[C@@H]1F → N.O=C1CC(F)C1=O: 53, -29
- CC/C(=N\C)C(C)(C)N → C=NC(CC)=C(C)C.N: 82, 17
- CSC(C)(N)N → C=C(N)SC.N: 73, 17